Calculated start, saddle point and product (gas phase, electronic energies; ±3 kJ/mol)

CC(=O)O/N=C/c1cccs1 → CC(=O)O.N#Cc1cccs1 (loss of acetic acid)

Reactant (Å):
C -2.629 -2.859 -1.314
C -1.825 -1.857 -0.541
O -2.192 -1.255 0.427
O -0.588 -1.731 -1.100
N 0.337 -0.981 -0.306
C 0.132 0.272 -0.451
C 0.981 1.226 0.235
C 2.019 0.993 1.106
C 2.614 2.190 1.565
C 2.022 3.308 1.038
S 0.741 2.910 -0.012
H -3.649 -2.500 -1.402
H -2.200 -3.047 -2.293
H -2.640 -3.789 -0.748
H -0.670 0.642 -1.083
H 2.321 -0.001 1.394
H 3.443 2.229 2.254
H 2.273 4.340 1.217

Transition state (Å), 145 kJ/mol above it:
C -2.954 -2.488 -1.540
C -1.788 -1.621 -1.168
O -1.978 -0.381 -0.975
O -0.658 -2.187 -1.079
N 0.741 -1.225 -0.277
C 0.351 -0.073 -0.082
C 1.132 0.975 0.549
C 2.341 0.883 1.197
C 2.788 2.134 1.681
C 1.914 3.149 1.390
S 0.547 2.592 0.540
H -3.871 -1.908 -1.496
H -2.802 -2.865 -2.549
H -3.004 -3.340 -0.866
H -0.860 0.019 -0.509
H 2.869 -0.050 1.317
H 3.710 2.281 2.219
H 2.011 4.194 1.633

Product (Å), at -173 kJ/mol:
C -3.121 -3.481 -2.096
C -2.018 -2.568 -1.645
O -2.470 -1.630 -0.804
O -0.866 -2.653 -1.993
N -0.490 0.242 0.170
C 0.330 0.964 0.551
C 1.328 1.853 1.022
C 2.573 1.519 1.496
C 3.310 2.658 1.894
C 2.611 3.821 1.712
S 1.058 3.550 1.060
H -3.856 -2.904 -2.656
H -2.714 -4.267 -2.720
H -3.628 -3.905 -1.233
H -1.726 -1.056 -0.546
H 2.928 0.502 1.549
H 4.309 2.623 2.297
H 2.929 4.826 1.927

Bond lengths, start to saddle to product (Å; atoms in order): O4–N5 1.43, 1.88, 3.63; C6–H15 1.09, 1.29, 3.08; O3–H15 2.86, 1.28, 0.98